Calculated barriers (electronic energies, gas phase; relative to separate molecules; closed-shell steps only; machine-learned potential)

product, barrier (kcal/mol)

# C=NNCCF.C[C@H]1C[C@@H](F)S1
C=NN(CCF)[C@@H](C)C[C@@H](F)S	53.4 ± 0.8

* * *

# C#CC(F)CNC
C#C/C=C/NC.F	63.6 ± 0.5  (loss of hydrogen fluoride)
CNCC=C=CF	68.3 ± 0.5  ([1,3] shift of a group)
CN1C=CC(F)C1	81.3 ± 2.1
C#CCF.C=NC	106.9 ± 0.6